Computed reactions, easiest found (gas phase, no zero-point energy; products apart)

O=NC1(F)C=C(O)CC1
  O=NC1=CC(O)(F)CC1   barrier 54 ± 2 kcal/mol; ΔE = -3 ± 1 kcal/mol
  F.O=NC1=CC(O)=CC1   barrier 55 ± 2 kcal/mol; ΔE = +10 ± 1 kcal/mol
  O=NC1(F)CCC(=O)C1   barrier 65 ± 1 kcal/mol; ΔE = -9 ± 1 kcal/mol
  O=[NH+]C1(F)C=C([O-])CC1   barrier 70 ± 1 kcal/mol; ΔE = +17 ± 1 kcal/mol
  CCC(F)(C=C=O)N=O   barrier 87 ± 1 kcal/mol; ΔE = +13 ± 1 kcal/mol

* * *

CCC1=NC1C
  C[CH-][N+]#CCC   barrier 54 ± 1 kcal/mol; ΔE = +14 ± 1 kcal/mol
  [C-]#[N+]C(C)CC   barrier 68 ± 1 kcal/mol; ΔE = -17 ± 1 kcal/mol
  C[C@@H]1C(=N)[C@H]1C   barrier 79 ± 2 kcal/mol; ΔE = +1 ± 1 kcal/mol

* * *

N=NC(CO)(SN)C(=N)N
  N#N.NSC(CO)=C(N)N   barrier 15 ± 1 kcal/mol; ΔE = -50 ± 1 kcal/mol
  C=O.N=NC(SN)=C(N)N   barrier 36 ± 1 kcal/mol; ΔE = +14 ± 1 kcal/mol
  C=O.N=C(N)/C(=N/N)SN   barrier 43 ± 1 kcal/mol; ΔE = +12 ± 1 kcal/mol
  N=[S+]C(CO)([N-]N)C(=N)N   barrier 45 ± 1 kcal/mol; ΔE = +24 ± 1 kcal/mol